Calculated reactions, lowest barriers found (electronic energies, gas phase; products apart; from a machine-learned potential, ±0.6 kcal/mol)

Start: CCCC(C)C(=O)NC

| product | barrier (kcal/mol) | reaction energy (kcal/mol) |
|---|---|---|
| CCCC(C)/C(O)=N\C | 48.8 | 14.2 |
| CCCC(C)=C=O.CN | 78.6 | 44.4 |
| CN[C@@]1(O)CCC[C@H]1C | 85.3 | 14.1 |
| CCCCC.CN=C=O | 86.0 | 19.7 |
| C=N.CCCC(C)[C]O | 106.6 | 95.0 |

Start: CC1=CC2(Cl)ON12

| product | barrier (kcal/mol) | reaction energy (kcal/mol) |
|---|---|---|
| CC1=N[C@@]2(Cl)O[C@@H]12 | 2.4 | -22.7 |